Easiest computed reactions found for OB(O)c1ccccn1, by partner (gas phase, electronic energies; relative to separate molecules; ±0.8 kcal/mol)

barrier and reaction energy in kcal/mol
1,3-butadiene → C=C[C@H]1C[C@H]2C=C[C@]1(B(O)O)N=C2   31   2
methyl vinyl ether → CO[C@H]1C[C@@H]2C=C[C@H]1C(B(O)O)=N2   31   -3
dimethylborane → CB(C)N1C=CCC=C1B(O)O   35   -25
hydrogen fluoride → OB(O)C1=CC=CC(F)N1   36   10
hydrogen bromide → OB(O)C1(Br)C=CCC=N1   36   15
pyrrole → OB(O)C1=N[C@H]2C=C[C@@H]1[C@@H]1NC=C[C@@H]12   40   17
methanethiol → CSC1C=CCC(B(O)O)=N1   42   9
silane → OB(O)C1=NCC=CC1[SiH3]   42   3
nitrone → C=[N+]([O-])CC1(B(O)O)CC=CC=N1   43   10
hydrogen chloride → OB(O)C1=NC(Cl)C=CC1   44   16